Lowest calculated barriers found (electronic energies, gas phase; reactants and products apart; machine-learned potential)

product, barrier, reaction energy (kJ/mol)

CC(=C=C=O)CC=O
C=C1CC(O)C1=C=O	217 ± 1	10 ± 2
C/C(C=C=O)=C/C=O	226 ± 1	-88 ± 1
CC(=C=C=O)/C=C\O	269 ± 2	-29 ± 1
Cc1ccoc1C=O	288 ± 8	-147 ± 1
C=C(C)C#COC=O	312 ± 2	50 ± 1
C[C@@]12C#CO[C@@H](C1)O2	326 ± 2	318 ± 2
C=C1CCOC1=C=O	330 ± 8	-1 ± 2

---

B/C(O)=C\C=C.CC1=CP1
C=CC1PC=C(C)[BH2-]C1=[OH+]	25 ± 3	-192 ± 3

---

C=C=CCSC=C
C=CC(=C)CC=S	95 ± 2	-72 ± 2
C=C=S.C=CC=C	187 ± 2	34 ± 2
C=C=C=C.CC=S	228 ± 2	120 ± 2

---

CCCC1[BH2-][S+]1C
CCCCBSC	162 ± 2	-93 ± 2
C[BH2-]/[S+]=C/CCC	193 ± 2	53 ± 2